Calculated relative energies of isomers, kcal/mol (gas phase, electronic energies; best shapes found; from a machine-learned potential, ±0.8 kcal/mol)

CCC#CC1=NC(O)C(C)=C1  0.0
C=C1C=C(C#CCC)NC1O  2.5
C=C(C=O)C1C(=N)/C1=C\CC  26.6